Loss of acetaldehyde, calculated reaction energy (gas phase, electronic energies; products apart; closed-shell steps only; machine-learned potential)

reaction energy in kJ/mol
CC/C(CN)=N/C(C)O | CC=O.CCC(=N)CN | 44 ± 3
CCC#C[C@@H](SCC)[C@H](C)O | CC=O.CCC=C=CSCC | 72 ± 3
C=COC(=C)NN | C=C=NN.CC=O | 49 ± 2
CCOC(F)(C=N)SC | CC=O.CS/C(F)=C/N | 45 ± 3
CC(=O)[C@@H](C)[C@H](O)Br | C/C=C(\O)Br.CC=O | 128 ± 2
CNC(C)CCC(C)=O | C=CC(C)NC.CC=O | 126 ± 3
CCC#C[C@@H](SCC)[C@H](C)O | CC=O.CCC#CCSCC | 67 ± 3
C[C@@H](O)[C@@H](C)OCN | CC=O.CCOCN | 74 ± 2
C=C(CN(C)N)C(C)O | C=CCN(C)N.CC=O | 81 ± 3
CCO/C(C)=C(/C)CC | C/C=C(\C)CC.CC=O | 25 ± 2
COC(C)C#CSC1CC1 | CC#CSC1CC1.CC=O | 6 ± 3